Calculated start, saddle point and product (gas phase, no zero-point energy; ±0.8 kcal/mol)

C=C=C(NCCC)C(C)(Cl)Cl → C#C/C(NCCC)=C(\C)Cl.Cl (loss of hydrogen chloride)

Reactant (Å):
C -2.441 1.342 -0.771
C -1.157 1.114 -0.677
C 0.136 0.861 -0.669
N 0.718 -0.285 -0.133
C -0.130 -1.129 0.688
C 0.662 -2.292 1.252
C -0.198 -3.183 2.136
C 1.080 1.841 -1.320
C 0.428 3.090 -1.865
Cl 2.307 2.342 -0.092
Cl 1.955 1.023 -2.650
H -2.967 1.928 -0.028
H -3.024 0.950 -1.597
H 1.604 -0.077 0.307
H -0.593 -0.558 1.505
H -0.946 -1.498 0.064
H 1.082 -2.868 0.425
H 1.505 -1.906 1.829
H 0.376 -4.017 2.535
H -0.605 -2.621 2.977
H -1.038 -3.594 1.575
H 1.191 3.730 -2.298
H -0.081 3.618 -1.063
H -0.292 2.815 -2.632

Transition state (Å), 42.8 kcal/mol above it:
C -1.898 2.008 -0.047
C -1.215 1.104 -0.652
C 0.057 0.652 -0.911
N 0.522 -0.550 -0.457
C -0.174 -1.215 0.635
C 0.434 -2.580 0.890
C -0.306 -3.324 1.991
C 0.869 1.656 -1.449
C 0.452 2.782 -2.323
Cl 0.708 3.295 0.875
Cl 2.552 1.455 -1.298
H -1.136 2.629 0.567
H -2.944 2.261 -0.095
H 1.526 -0.619 -0.437
H -0.149 -0.608 1.545
H -1.223 -1.320 0.347
H 0.414 -3.155 -0.037
H 1.483 -2.459 1.167
H 0.144 -4.299 2.175
H -0.286 -2.765 2.925
H -1.350 -3.484 1.719
H 0.922 3.696 -1.973
H -0.626 2.897 -2.321
H 0.794 2.568 -3.338

Product (Å), at 8.7 kcal/mol:
C -2.365 1.372 -0.657
C -1.222 1.034 -0.856
C 0.139 0.631 -1.039
N 0.477 -0.644 -0.589
C -0.144 -1.145 0.632
C 0.438 -2.500 0.983
C -0.222 -3.093 2.220
C 0.990 1.469 -1.670
C 0.676 2.801 -2.256
Cl -0.270 3.642 1.397
Cl 2.639 0.960 -1.863
H -0.894 2.778 0.685
H -3.376 1.662 -0.505
H 1.477 -0.778 -0.601
H -0.003 -0.455 1.473
H -1.217 -1.235 0.463
H 0.315 -3.168 0.130
H 1.513 -2.395 1.153
H 0.221 -4.053 2.478
H -0.112 -2.432 3.078
H -1.288 -3.249 2.053
H 1.286 3.571 -1.786
H -0.373 3.044 -2.100
H 0.885 2.809 -3.325

Bond lengths, start to saddle to product (Å; atoms in order): C1–H12 1.08, 1.16, 2.44; C8–Cl10 1.81, 2.85, 3.96; Cl10–H12 5.29, 1.99, 1.28